Lowest calculated barriers found (gas phase, electronic energies; products apart; closed-shell steps only; from a machine-learned potential)

C=CC[SiH2]c1ccc(Cl)cc1
- ClC1=C[C@@H]2C[C@H]3C[SiH2]C2=C[C@@H]13: activation energy 63.0 ± 0.8 kcal/mol, ΔE 42.5 ± 0.8 kcal/mol
- C=CC[SiH2]c1cccc(Cl)c1: activation energy 93.2 ± 0.8 kcal/mol, ΔE 0.6 ± 0.8 kcal/mol
- C=CC[SiH2]C1=CC=C=CC1Cl: activation energy 95.0 ± 2.2 kcal/mol, ΔE 76.7 ± 0.8 kcal/mol  ([1,5] shift of a group)

---

CC(=O)O[SiH2]CCC#N
- CC1(O)N=C=CC[SiH2]O1: activation energy 61.6 ± 0.7 kcal/mol, ΔE 44.5 ± 0.7 kcal/mol
- C=C=O.N#CCC[SiH2]O: activation energy 72.0 ± 0.6 kcal/mol, ΔE 37.8 ± 0.6 kcal/mol  (loss of ketene)
- C=C(O)O[SiH2]CCC#N: activation energy 76.7 ± 0.6 kcal/mol, ΔE 27.8 ± 0.6 kcal/mol  ([1,3] hydrogen shift)
- CC(=O)O[SiH]1CCC=N1: activation energy 79.0 ± 0.7 kcal/mol, ΔE -15.8 ± 0.6 kcal/mol
- C[C@@]1(O)O[SiH2]C[C@@H]1C#N: activation energy 82.3 ± 0.6 kcal/mol, ΔE 8.9 ± 0.6 kcal/mol
- CC(=O)C(C#N)C[SiH2]O: activation energy 88.1 ± 0.6 kcal/mol, ΔE 10.8 ± 0.6 kcal/mol

---

CC(=O)CC[SiH2]CC(=O)O
- C=C(O)O[SiH2]CCC(C)=O: activation energy 35.7 ± 0.7 kcal/mol, ΔE 3.7 ± 0.7 kcal/mol  ([1,3] shift of a group)
- C[C@@H]1CC[Si@H](CC(=O)O)O1: activation energy 45.3 ± 0.7 kcal/mol, ΔE -33.9 ± 0.7 kcal/mol
- C=C=O.CC(=O)CC[SiH2]O: activation energy 46.1 ± 0.7 kcal/mol, ΔE 13.7 ± 0.7 kcal/mol  (loss of ketene)
- CC1=CC[SiH2]CC(O)(O)O1: activation energy 47.0 ± 0.7 kcal/mol, ΔE 20.8 ± 0.7 kcal/mol
- C=C(O)CC[SiH2]CC(=O)O: activation energy 70.1 ± 0.7 kcal/mol, ΔE 11.6 ± 0.7 kcal/mol  ([1,3] hydrogen shift)
- C[SiH2]CCC(C)=O.O=C=O: activation energy 73.6 ± 0.7 kcal/mol, ΔE -5.4 ± 0.7 kcal/mol  (loss of carbon dioxide)
- CC(=O)CC[SiH2]C=C=O.O: activation energy 74.4 ± 0.7 kcal/mol, ΔE 28.9 ± 0.7 kcal/mol  (loss of water)